Calculated reactions, lowest barriers found (electronic energies, gas phase; products apart)

Reactant: CC(=O)C(=N)N(C)CC=O
Product: CC(=O)/C(N)=[N+](C)/C=C\[O-]
Reaction energy: +39 ± 3 kJ/mol
Barrier: 124 ± 3 kJ/mol

Reactant: CC(=O)C(=N)N(C)CC=O
Product: CC(=O)C1=NC(O)CN1C
Reaction energy: -46 ± 3 kJ/mol
Barrier: 136 ± 3 kJ/mol

Reactant: CC(=O)C(=N)N(C)CC=O
Product: CN1C=COC(C)(O)C1=N
Reaction energy: -24 ± 3 kJ/mol
Barrier: 147 ± 3 kJ/mol

Reactant: CC(=O)C(=N)N(C)CC=O
Product: CC(=O)C#N.CNCC=O
Reaction energy: +76 ± 3 kJ/mol
Barrier: 247 ± 3 kJ/mol

Reactant: CC(=O)C(=N)N(C)CC=O
Product: C=CO.C=NC(=N)C(C)=O
Reaction energy: +113 ± 3 kJ/mol
Barrier: 275 ± 3 kJ/mol


Reactant: CC1=C[C@@H]2C[C@H]1O2
Product: C[C@]12C=CC[C@H]1O2
Reaction energy: -99 ± 1 kJ/mol
Barrier: 130 ± 1 kJ/mol

Reactant: CC1=C[C@@H]2C[C@H]1O2
Product: CC1=CC[C@@H]2O[C@H]12
Reaction energy: -93 ± 1 kJ/mol
Barrier: 140 ± 8 kJ/mol

Reactant: CC1=C[C@@H]2C[C@H]1O2
Product: C=C/C=C(/C)C=O
Reaction energy: -130 ± 1 kJ/mol
Barrier: 168 ± 9 kJ/mol


Reactant: CCN=C=COC(C)(S)CC
Product: CC/N=C/C=O.CCC(C)=S
Reaction energy: -39 ± 3 kJ/mol
Barrier: 116 ± 3 kJ/mol

Reactant: CCN=C=COC(C)(S)CC
Product: CCC(C)=S.CCN=C=CO
Reaction energy: +60 ± 3 kJ/mol
Barrier: 175 ± 3 kJ/mol

Reactant: CCN=C=COC(C)(S)CC
Product: C/C=C(\C)S.CC/N=C\C=O
Reaction energy: +2 ± 3 kJ/mol
Barrier: 180 ± 3 kJ/mol

Reactant: CCN=C=COC(C)(S)CC
Product: C/C=C(/C)S.CC/N=C\C=O
Reaction energy: -5 ± 3 kJ/mol
Barrier: 188 ± 3 kJ/mol